[1,2] hydrogen shift: 6 computed examples (gas phase, electronic energies; closed-shell steps only; machine-learned potential, ±2 kJ/mol)

barrier, reaction energy in kJ/mol
- COC1(C)CN=C(C)C1=O → COC1(C)C=[NH+]C(C)=C1[O-]: 292, +109
- CC1=C[C]NC1 → CC1=CC=NC1: 185, -146
- OC1CC=N1 → OC1=[NH+][CH-]C1: 324, +166
- CS/C([O-])=C/Cl → [CH2-][SH+]/C([O-])=C/Cl: 341, +216
- CCC(=O)N(O)CO → CCC(=O)[NH+]([O-])CO: 241, +111
- C/C(=C\N)N(C#CN)C=N → C/C(=C\N)N([C]C=N)C=N: 309, +59